Lowest calculated barriers found (gas phase, electronic energies; reactants and products apart; closed-shell steps only; from a machine-learned potential)

reaction, barrier, reaction energy (kcal/mol)
N=N/C(S)=C/C(F)CN>>N/N=C(/S)[C@@H]1[C@@H](N)[C@@H]1F  61 ± 1  9 ± 1
N=N/C(S)=C/C(F)CN>>C=N.N=NC(S)/C=C\F  62 ± 1  34 ± 1
N=N/C(S)=C/C(F)CN>>N=NC(=S)CC(F)CN  66 ± 1  3 ± 1
FC1=CC=[PH]=N1.O=c1ccso1>>O=C1C[C@@H]([C@@H]2C=PN=C2F)SO1  23 ± 1  -13 ± 1
FC1=CC=[PH]=N1.O=c1ccso1>>O=C1CC(P2=CC=C(F)N=2)SO1  38 ± 2  -20 ± 1
FC1=CC=[PH]=N1.O=c1ccso1>>O=C1OS[C@H]2[C@@H]1N1P[C@@H]2C=C1F  40 ± 1  13 ± 1
FC1=CC=[PH]=N1.O=c1ccso1>>FC1(OC2=C=CSO2)C=CPN1  50 ± 1  45 ± 1
FC1=CC=[PH]=N1.O=c1ccso1>>FC1=NP[C@@H]2OC3=C[C@@H](SO3)[C@H]12  72 ± 1  62 ± 1
O=CC(CCCl)c1cccs1>>ClCCC1=C2SC=CC2OC1  71 ± 1  25 ± 1
O=CC(CCCl)c1cccs1>>O=C[C@@H]1C[C@@H](Cl)[C@]12C=CCS2  83 ± 1  23 ± 1
O=CC(CCCl)c1cccs1>>C=C=CC(=S)C(C=O)CCCl  108 ± 1  47 ± 1
C=NC=C=CO.C[C@@]1(O)O[C@@H]1Cl>>C=NC/C(=C/O)O[C@]1(C)O[C@@H]1Cl  49 ± 1  -26 ± 1